Computed reactions, easiest found (gas phase, no zero-point energy; products apart; closed-shell steps only)

reactant: C=C[C@H](O)C[C@H](C=C)C(C)=O
product: C=CC1=C(C)O[C@@H](C)[C@H](O)C1
reaction energy: -10.9 ± 0.4 kcal/mol
barrier: 47.1 ± 0.4 kcal/mol

reactant: C=C[C@H](O)C[C@H](C=C)C(C)=O
product: C=C/C(CC(O)C=C)=C(/C)O
reaction energy: 8.4 ± 0.5 kcal/mol
barrier: 68.0 ± 0.5 kcal/mol

reactant: C=C[C@H](O)C[C@H](C=C)C(C)=O
product: C=C[C@H](O)C[C@@H]1CCOC1=C
reaction energy: 3.4 ± 0.4 kcal/mol
barrier: 74.8 ± 2.0 kcal/mol

reactant: C=C[C@H](O)C[C@H](C=C)C(C)=O
product: C=C[C@H](O)CC1=CCO[C@@H]1C
reaction energy: 5.5 ± 0.4 kcal/mol
barrier: 81.5 ± 2.0 kcal/mol

reactant: C=C[C@H](O)C[C@H](C=C)C(C)=O
product: C=C=CCC(O)C=C.CC=O
reaction energy: 42.0 ± 0.5 kcal/mol
barrier: 92.4 ± 0.4 kcal/mol

reactant: CN1CCOC(C)(C)N1C
product: C=NC(C)(C)OCCNC
reaction energy: -7.0 ± 0.7 kcal/mol
barrier: 70.8 ± 0.7 kcal/mol

reactant: CN1CCOC(C)(C)N1C
product: CN1[NH+](C)[CH-]COC1(C)C
reaction energy: 60.5 ± 0.7 kcal/mol
barrier: 87.8 ± 0.7 kcal/mol

reactant: C=CCCC(C=C)S(C)=O
product: C=CCC/C=C/C.C=S=O
reaction energy: 15.1 ± 0.7 kcal/mol
barrier: 39.8 ± 0.7 kcal/mol

reactant: C=CCCC(C=C)S(C)=O
product: C=CCCC(C=C)[S+]([CH2-])O
reaction energy: 27.9 ± 0.7 kcal/mol
barrier: 51.8 ± 0.7 kcal/mol

reactant: C=CCCC(C=C)S(C)=O
product: C=CCC[C-](C=C)[S+](C)O
reaction energy: 22.6 ± 0.7 kcal/mol
barrier: 52.8 ± 0.7 kcal/mol

reactant: C=CCCC(C=C)S(C)=O
product: C=CCC/C(=C/[CH2-])[S+](C)O
reaction energy: 25.7 ± 0.7 kcal/mol
barrier: 53.2 ± 0.7 kcal/mol

reactant: C=CCCC(C=C)S(C)=O
product: C/C=C/S(C)=O.C=CC=C
reaction energy: 19.3 ± 0.7 kcal/mol
barrier: 64.1 ± 0.7 kcal/mol

reactant: C=CCCC(C=C)S(C)=O
product: [CH2-]/C=C1\CCCCO[S+]1C
reaction energy: 17.0 ± 0.7 kcal/mol
barrier: 67.4 ± 0.8 kcal/mol

reactant: C=CCCC(C=C)S(C)=O
product: C=CC(C/C=C\C)S(C)=O
reaction energy: -0.6 ± 0.7 kcal/mol
barrier: 72.5 ± 0.7 kcal/mol

reactant: C=CCCC(C=C)S(C)=O
product: C=CC1CCCCO[S+]1[CH2-]
reaction energy: 20.3 ± 0.7 kcal/mol
barrier: 73.8 ± 0.7 kcal/mol

reactant: C=CCCC(C=C)S(C)=O
product: C=CCC/C(=C\C)S(C)=O
reaction energy: -2.8 ± 0.7 kcal/mol
barrier: 84.0 ± 0.7 kcal/mol

reactant: C=CCCC(C=C)S(C)=O
product: C#C.C=CCC[CH-][S+](C)O
reaction energy: 65.9 ± 0.7 kcal/mol
barrier: 102.7 ± 0.7 kcal/mol